Computed reactions, easiest found (gas phase, no zero-point energy; reactants and products apart; closed-shell steps only)

product, reaction energy, barrier (eV)

# B/C=C/[C@@H](Cl)[C@@H](C)CC
B/C=C/C=C(\C)CC.Cl	0.50 ± 0.03	2.53 ± 0.03  (loss of hydrogen chloride)
BC/C=C\Cl.C=CCC	1.32 ± 0.03	2.58 ± 0.03
B[C@H]1C[C@@H](Cl)[C@@H](C)[C@H]1C	-0.38 ± 0.03	4.27 ± 0.09
B/C=C/C(Cl)=C\C.CC	0.84 ± 0.03	4.35 ± 0.03  (loss of ethane)


# C/C=C(\Br)OC(C)CC
C/C=C/C.CCC(=O)Br	-0.14 ± 0.03	1.65 ± 0.03
C/C=C\C.CCC(=O)Br	-0.09 ± 0.03	1.66 ± 0.03


# CC(C)(C)C(N)/C=C/NO
CC(C)(C)[C@@H](N)[C@H](O)C=N	-1.70 ± 0.03	1.96 ± 0.03  ([1,3] shift of a group)
CC(C)(C)[C@@H](N)[C@H]1N[C@@H]1O	-1.07 ± 0.03	2.39 ± 0.09
CC(C)(C)C(N)C/C=N/O	-0.53 ± 0.03	2.41 ± 0.03  ([1,3] hydrogen shift)
C=C(C)C.N/C=C\CNO	0.85 ± 0.03	2.75 ± 0.03
CC(C)C.N=C/C=C/NO	0.66 ± 0.03	4.32 ± 0.03


# CCC1=C2CC12P
CCC1=CCC1=P	-2.04 ± 0.02	1.29 ± 0.03
C=C=C(C#[PH2])CC	0.64 ± 0.02	1.39 ± 0.02
C=C1C(P)=C1CC	-0.95 ± 0.02	1.43 ± 0.02  (ring opening)
CCC1=CC=C1P	-0.42 ± 0.02	2.32 ± 0.02


# C#CN(C)CN.CC1=NCC1F
CN(/C=C/[C@@]1(C)N=C[C@H]1F)CN	-1.78 ± 0.04	1.13 ± 0.04  (addition)
C.C#CN(C)CNC1=NCC1F	-0.33 ± 0.04	3.70 ± 0.04


# C/N=C/C(C)[SiH2]CF
C/N=C/[C@@H](C)[Si@@H](C)F	-2.74 ± 0.02	2.36 ± 0.02
C/N=C/C(C)C[SiH2]F	-2.22 ± 0.02	2.37 ± 0.02
CN/C=C(/C)[SiH2]CF	0.10 ± 0.02	2.60 ± 0.02  ([1,3] hydrogen shift)
C[C@@H]1CN(C)[Si@H]1CF	-0.50 ± 0.02	2.83 ± 0.02
C=[SiH]C(C)/C=N/C.F	1.10 ± 0.02	3.24 ± 0.02  (loss of hydrogen fluoride)


# C=C/C=C1/OC=C(S)O1
SC1=COC2(C=CC2)O1	0.46 ± 0.03	2.05 ± 0.03  (ring closure (ring of 4))
C=C/C=C1/OCC(=S)O1	-0.64 ± 0.03	2.40 ± 0.03  ([1,3] hydrogen shift)
C=C/C=C(\O)OC=C=S	0.67 ± 0.03	2.41 ± 0.03
C=C=C[C@@]12O[C@H](S)[C@@H]1O2	1.81 ± 0.03	4.38 ± 0.03


# B[C@@H](C)C(=O)C#C[C@@H](N)Cl
BC(C)C(=O)C#CC=N.Cl	0.68 ± 0.03	1.13 ± 0.03  (loss of hydrogen chloride)


# CC/C(=C/F)SC1NO1
CCC(=S)C(F)NC=O	-3.14 ± 0.03	1.14 ± 0.03
CCC(=S)C(F)OC=N	-2.42 ± 0.03	1.24 ± 0.03
CC/C(=C/F)SNC=O	-2.49 ± 0.03	1.34 ± 0.09


# CC(N)CC(=N)C(C)C
CC(C)=C(N)CC(C)N	0.14 ± 0.03	3.03 ± 0.03  ([1,3] hydrogen shift)
CC(=N)C(C)C.CC=N	0.82 ± 0.03	4.32 ± 0.03
CC(C)C#N.CC(C)N	0.25 ± 0.03	4.37 ± 0.03


# CNC1CN=C=C(Cl)S1
C=CNC.N#CC(=S)Cl	-0.57 ± 0.03	0.57 ± 0.03  (retro-[4+2] cycloaddition)
C/N=C/CN=C=C(S)Cl	-0.39 ± 0.03	0.68 ± 0.03


# CC1=CN(C=O)S1.CCOP(F)F
CC1=CN([C@@H](O)[C@H](C)OP(F)F)S1	0.03 ± 0.04	3.42 ± 0.04  (addition)